Computed reactions and their energies (gas phase, no zero-point energy; products apart)

CCC1CN1

| product | reaction energy (kJ/mol) |
|---|---|
| [CH2-]/[NH+]=C/CC | +103 ± 1 |
| C=[NH+][CH-]CC | +86 ± 1 |
| [CH2-]/[NH+]=C\CC | +86 ± 1 |
| CCC(C)=N | -88 ± 1 |
| CCCC=N | -66 ± 1 |
| CC/C=C/N | -58 ± 1 |
| CC/C=N/C | -49 ± 1 |
| C/C=C/CN | -43 ± 1 |
| C/C=C\CN | -36 ± 1 |
| NCC1CC1 | -12 ± 1 |
| C=CC.C=N | +54 ± 1 |
| C1=NC1.CC | +135 ± 1 |

---

FC(F)(F)OC1CN1

| product | reaction energy (kJ/mol) |
|---|---|
| [CH2-]/[NH+]=C/OC(F)(F)F | +110 ± 2 |
| C1=NC1.F.O=C(F)F | +135 ± 2 |
| C1=NC1.OC(F)(F)F | +95 ± 2 |
| C/N=C/OC(F)(F)F | -63 ± 2 |
| N=CCOC(F)(F)F | -60 ± 2 |
| CC(=N)OC(F)(F)F | -111 ± 2 |
| C1=CN1.OC(F)(F)F | +235 ± 2 |

---

FC1CN1

| product | reaction energy (kJ/mol) |
|---|---|
| C=[NH+][CH-]F | +111 ± 1 |
| C/N=C/F | -68 ± 1 |
| C1=NC1.F | +90 ± 1 |
| CC(=N)F | -126 ± 1 |
| N=CCF | -57 ± 1 |
| N/C=C/F | -40 ± 1 |
| C=NCF | -48 ± 1 |
| C=CNF | +139 ± 1 |
| C1=CN1.F | +230 ± 1 |

---

C1CN1

| product | reaction energy (kJ/mol) |
|---|---|
| C=[NH+][CH2-] | +88 ± 1 |
| [CH-]1C[NH2+]1 | +221 ± 1 |
| [CH]NC | +107 ± 1 |

---

C=C(C)C1CN1

| product | reaction energy (kJ/mol) |
|---|---|
| C=[NH+][CH-]C(=C)C | +62 ± 2 |
| CC1=CCNC1 | -87 ± 2 |
| C=C(C)CC=N | -66 ± 2 |
| CC(C)=CC=N | -86 ± 2 |
| C=C(C)/C=C/N | -80 ± 2 |
| C=C(C)C(C)=N | -96 ± 2 |
| C=NC=C(C)C | -60 ± 2 |
| C=C(C)/C=N/C | -66 ± 2 |
| CC1(C)[C@@H]2N[C@@H]21 | +97 ± 2 |
| C=N.CC1=CC1 | +182 ± 2 |

---

C1CC(C2CN2)C1

| product | reaction energy (kJ/mol) |
|---|---|
| C=[NH+][CH-]C1CCC1 | +98 ± 2 |
| N=CCC1CCC1 | -65 ± 2 |
| [CH-]1[NH2+]C1C1CCC1 | +219 ± 2 |
| C=C.C=CC1CN1 | +94 ± 2 |
| C/N=C/C1CCC1 | -48 ± 2 |
| NCC=C1CCC1 | -36 ± 2 |
| C1CC[C@@H]2N[C@H]2C1 | +54 ± 2 |
| C1=NC1.C1CCC1 | +146 ± 2 |